Computed activation energies (gas phase, no zero-point energy; machine-learned potential, ±0.7 kcal/mol)

Reactant: C=C1OCC(O)(O)NC1C
Product: C=C(OCC(=O)O)C(C)N
Barrier: 36 kcal/mol

Reactant: C=C1OCC(O)(O)NC1C
Product: C=C1OCC(=O)NC1C.O
Barrier: 37 kcal/mol

Reactant: C=C1OCC(O)(O)NC1C
Product: C[C@@H]1N[C@@]2(O)CO[C@]1(C)O2
Barrier: 54 kcal/mol

Reactant: C=C1OCC(O)(O)NC1C
Product: C=C1OCC(O)=NC1C.O
Barrier: 59 kcal/mol

Reactant: C=C1OCC(O)(O)NC1C
Product: C[C@@H]1N2C(O)(O)CO[C@@]12C
Barrier: 72 kcal/mol

Reactant: C=C1OCC(O)(O)NC1C
Product: C=C=C(C)NC(O)(O)CO
Barrier: 89 kcal/mol

Reactant: C=C1OCC(O)(O)NC1C
Product: C=C([OH+][CH2-])C(C)N=C(O)O
Barrier: 94 kcal/mol